Isomers, calculated energies in kcal/mol (gas phase, no zero-point energy; best shapes found; machine-learned potential, ±0.6 kcal/mol)

C=CC(OC)S(C)=O  0
C=C[C-](OC)[S+](C)O  24
C=CC(OC)[S+]([CH2-])O  30